Isomers by computed energy, kcal/mol (electronic energies, gas phase; best shapes found; from a machine-learned potential, ±0.6 kcal/mol)

isomer,energy
C=CC1C=CC=C(C)C1,0
C=C(C)[C@H]1C=C[C@@H]2C[C@@H]21,12
C=C[C@H]1C=C[C@H]2C[C@@]12C,13
C=C/C=C\C=C/C(=C)C,16
C=C(C)C=C=C/C=C\C,26

isomer,energy
O=C(F)C1CN[SiH2]C1,0
O/C(F)=C1\CN[SiH2]C1,23
[O-]/C(F)=C1\C[NH2+][SiH2]C1,40

isomer,energy
C[C@H]1OCN[C@@]1(C)O,0
CC(=O)C(C)OCN,5
C=C(O)C(C)OCN,14
C/C(O)=C(/C)OCN,16

isomer,energy
CC(S)OC(F)=S,0
OC(S)CC(F)=S,6
OC(F)(S)CC=S,6
F[C@]1(S)C[C@H](S)O1,14

isomer,energy
CC/N=C\[NH2+][BH2-]OCl,0
CCN1[BH2-][NH2+]C1OCl,12
CCN(OCl)C1[BH2-][NH2+]1,55

isomer,energy
CN(C)CCC(=N)O,0
CN(C)C/C=C(\N)O,8
CN(C)C/C=C(\[NH3+])[O-],27

isomer,energy
OC[C@H]1CN(Br)C(=S)[C@H]1O,0
O/C=C\C/N=C(/S)C(O)Br,6
C=C[C@H](O)[C@H](O)/C(S)=N\Br,20
O/C=C\CN(Br)/C(S)=C/O,26

isomer,energy
CC(P)(C=O)C(=O)Br,0
CC(=P)C(O)C(=O)Br,8
C=C(P)C(O)C(=O)Br,12
C[C@]1(P)O[C@@H]1C(=O)Br,21
CC1(P)O/C1=C(/O)Br,49

isomer,energy
C=C(C)O/C(C)=N/S,0
C=C1CN(S)C(C)O1,0
CC1=[N+]([S-])C(C)(C)O1,1

isomer,energy
CC(=[NH2+])C(C)(N)[BH-](S)CCN,0
CC1(N)[SH+][BH-](CCN)C1(C)N,8
CC1(C)[BH-](CCN)[SH+]C1(N)N,10